[1,3] hydrogen shift: 15 computed examples (gas phase, no zero-point energy; closed-shell steps only; from a machine-learned potential)

barrier, reaction energy in kJ/mol
- NCC1C=C(S)N=CC1 → NCC1CC=NC(=S)C1: 213 ± 3, -17 ± 3
- C=[O+]CC → C/C=[O+]/C: 166 ± 1, -49 ± 1
- CB(C)C(C(=O)S)=C(C)C → CB(C)C(C(O)=S)=C(C)C: 129 ± 3, 11 ± 3
- CC(=C=N)C(C)C → C=C(C=N)C(C)C: 295 ± 2, -35 ± 2
- CSC(S)C(=O)NO → CS/C(S)=C(\O)NO: 263 ± 2, 62 ± 2
- CC1(N)C=C(Cl)NC1=O → CC1(N)C=C(Cl)N=C1O: 237 ± 3, 57 ± 3
- CCCC(O)(OOC)C(=N)O → CCCC(O)(OOC)C(N)=O: 151 ± 3, -68 ± 3
- C=C(F)[C@H](F)C(=O)[C@H](C)CN → C=C(F)C(F)/C(O)=C(\C)CN: 312 ± 3, 29 ± 3
- CC(=C=C(N)S)CCC1CC1 → CC(=C=C([NH3+])[S-])CCC1CC1: 144 ± 3, 86 ± 3
- C/C=N/C(C)(C)C(C)N → C=CNC(C)(C)C(C)N: 277 ± 3, 18 ± 3
- C#C[SiH2]S[SiH3] → C=C=[SiH]S[SiH3]: 252 ± 1, 92 ± 1
- CC(=C=N)C(C)C → CC(C)=C(C)C=N: 280 ± 2, -40 ± 2
- COC(C)N=C=S → CO/C(C)=N/C=S: 255 ± 2, 19 ± 2
- C[C@H]1O[C@H]1N=S → CC1O/C1=N/S: 218 ± 9, -49 ± 9
- C=C(O)[C@H](O)[C@H](C)N → CC(=O)[C@H](O)[C@H](C)N: 251 ± 2, -53 ± 2